Calculated relative energies of isomers, kcal/mol (electronic energies, gas phase; best shapes found; ±0.7 kcal/mol)

C/[O+]=C(/C[SiH3])OC(C)(C)C  0
COC(C)(C)/C(C[SiH3])=[O+]\C  29
COC1([OH+]C(C)(C)C)C[SiH2]1  48